Calculated reactions, lowest barriers found (gas phase, no zero-point energy; products apart; from a machine-learned potential, ±0.02 eV)

Start: CC(C)C(C(=O)O)C(=O)O
→ CC(C)C=C(O)O.O=C=O: activation energy 1.44 eV, ΔE = 0.82 eV
→ CC(C)C(C(=O)O)=C(O)O: activation energy 2.91 eV, ΔE = 0.38 eV
→ CC(C)CC(=O)O.O=C=O: activation energy 3.37 eV, ΔE = -0.34 eV

---

Start: CSC(C(=O)O)C(=O)O
→ CSC=C(O)O.O=C=O: activation energy 1.30 eV, ΔE = 0.38 eV
→ CSC1C(=O)OC1(O)O: activation energy 1.84 eV, ΔE = 0.84 eV
→ C=S.O=C(O)C=C(O)O: activation energy 2.32 eV, ΔE = 1.23 eV
→ CSC(C(=O)O)=C(O)O: activation energy 2.74 eV, ΔE = 0.19 eV
→ CSC(=C=O)C(=O)O.O: activation energy 2.82 eV, ΔE = 1.11 eV

---

Start: COC(=O)C(C(=O)O)C(=O)O
→ COC(=O)C=C(O)O.O=C=O: activation energy 1.21 eV, ΔE = -0.15 eV
→ CO/C(O)=C/C(=O)O.O=C=O: activation energy 1.24 eV, ΔE = -0.11 eV
→ COC(O)=C(C(=O)O)C(=O)O: activation energy 2.40 eV, ΔE = 0.24 eV